Computed reactions and their energies (electronic energies, gas phase; products apart; closed-shell steps only; ±0.6 kcal/mol)

Reactions of FS[C@H]1C[C@@]1(S)Cl

| product | reaction energy (kcal/mol) |
|---|---|
| FSCCC(=S)Cl | -13.9 |
| Cl.FSC1CC1=S | 22.9 |
| CC(SF)C(=S)Cl | -13.6 |

---

Reactions of CC(=N)N1CCC2=CCC2C1

| product | reaction energy (kcal/mol) |
|---|---|
| C=CC1=CCN(C(C)=N)CC1 | -14.2 |
| C=C([NH-])[NH+]1CCC2=CCC2C1 | 44.7 |
| C.N#CN1CCC2=CCC2C1 | 14.2 |

---

Reactions of CC1=C(N(C)S)C(=S)N1

| product | reaction energy (kcal/mol) |
|---|---|
| CC(=N)C(=C=S)N(C)S | -6.2 |
| CC1NC([S-])=C1[N+](C)=S | -17.2 |
| C=C1NC(=S)/C1=N\C.S | -4.5 |
| CC1=C(N(C)S)C(S)=N1 | 27.6 |
| CC1NC2=C1N(C)SS2 | 2.3 |

---

Reactions of C=C(CO)C(F)/C=C\[SiH3]

| product | reaction energy (kcal/mol) |
|---|---|
| OC[C@]12C[C@H]([SiH3])[C@H]1[C@H]2F | 10.5 |
| C[C@]1(CO)[SiH2]C=C[C@@H]1F | -25.8 |
| C=C1CO[C@H](C[SiH3])[C@H]1F | -11.7 |
| C=C(/C=C/C=[SiH2])CO.F | 19.8 |
| OC[C@]1(F)C=C[C@H]([SiH3])C1 | -23.6 |
| C#CCO.F/C=C/C[SiH3] | 38.5 |
| C[C@]1([C@@H](F)/C=C\[SiH3])CO1 | 5.4 |

---

Reactions of C[C@H]1C[C@@]1(PNS)[C@H](C)S

| product | reaction energy (kcal/mol) |
|---|---|
| CCC/C(=P/NS)C(C)S | -11.4 |
| CC(C)/C(=P/NS)C(C)S | -11.0 |
| C/C=C(/PNS)C(C)CS | -6.3 |
| C=C[C@]1(PNS)C[C@@H]1C.S | 20.5 |
| C[C@@H](CNS)C(=P)[C@H](C)S | 5.7 |
| C[C@H]1C[C@@]1(NPS)[C@H](C)S | -22.9 |
| C.C[C@H]1C[C@]1(C=S)PNS | 15.1 |

---

Reactions of C=C=C(P)N(C)CCC

| product | reaction energy (kcal/mol) |
|---|---|
| C=CC(=P)N(C)CCC | -20.5 |
| C=[C-]C(=P)[NH+](C)CCC | 32.6 |
| C=C/C(P)=N\C.C=CC | 6.4 |
| CCCN(C)C1=C(C)P1 | -7.7 |
| C=C(C)/C(P)=N/CCC | -26.5 |

---

Reactions of OCO[C@H]1C[C@@H]1F

| product | reaction energy (kcal/mol) |
|---|---|
| C=O.O[C@H]1C[C@@H]1F | 17.2 |

---

Reactions of CC1COC=C(CN)C1

| product | reaction energy (kcal/mol) |
|---|---|
| C=C(C=O)CN.C=CC | 27.6 |
| C=C(C)CC(C=O)CN | 5.9 |
| C=C(C)C/C(=C\O)CN | 12.6 |
| C[C@H]1COC[C@]2(CN2)C1 | 13.6 |
| C=C(CN)CO/C=C/C | 23.9 |